Calculated reaction energies (gas phase, electronic energies; relative to separate molecules; from a machine-learned potential, ±0.5 kcal/mol)

{
  "reactant": "O=C1SC2C=C1O2",
  "reactions_kcal_mol": [
    {
      "product": "O=C1SC12C=CO2",
      "reaction_energy": -43.3,
      "type": "[1,3] shift of a group"
    },
    {
      "product": "O=C1C=CSC1=O",
      "reaction_energy": -97.2,
      "type": "ring opening"
    }
  ]
}

---

{
  "reactant": "C/N=C1\\CC1=O.COP(C)NO",
  "reactions_kcal_mol": [
    {
      "product": "C/N=C1\\CC1(O)N(O)P(C)OC",
      "reaction_energy": -28.4,
      "type": "addition"
    }
  ]
}